Computed reactions, easiest found (gas phase, electronic energies; relative to separate molecules; products apart, ions in contact; closed-shell steps only)

{"reactant": "C1=C[C@H]2S[C@@H]12.C=C/C=C/Cl", "reactions_kcal_mol": [{"product": "Cl[C@@H]1C=CC[C@@H]2[C@H]3S[C@H]3[C@@H]21", "reaction_energy": -58.9, "barrier": 12.4, "error": 0.7, "type": "[4+2] cycloaddition"}, {"product": "Cl[C@@H]1C=CC[C@H]2[C@H]3S[C@H]3[C@H]21", "reaction_energy": -58.6, "barrier": 19.8, "error": 0.7, "type": "[4+2] cycloaddition"}, {"product": "Cl[C@@H]1C=CC[C@@H]2[C@@H]3S[C@@H]3[C@@H]21", "reaction_energy": -56.1, "barrier": 24.9, "error": 0.7, "type": "[4+2] cycloaddition"}, {"product": "Cl[C@@H]1C=CCS[C@H]2C=C[C@@H]12", "reaction_energy": -50.7, "barrier": 33.4, "error": 2.1}]}

* * *

{"reactant": "CO[C@@](O)(Cl)[C@]1(C)OC=C1C", "reactions_kcal_mol": [{"product": "COC(=O)C1(C)OC=C1C.Cl", "reaction_energy": -3.7, "barrier": 16.2, "error": 0.8, "type": "loss of hydrogen chloride"}, {"product": "COC(O)(Cl)/C(C)=C(/C)C=O", "reaction_energy": -17.7, "barrier": 33.4, "error": 0.8, "type": "ring opening"}, {"product": "COC(O)(Cl)/C(C)=C(\\C)C=O", "reaction_energy": -16.6, "barrier": 33.7, "error": 0.8, "type": "ring opening"}, {"product": "CC1=COC1(C)C(=O)Cl.CO", "reaction_energy": 9.4, "barrier": 42.8, "error": 0.8, "type": "loss of methanol"}]}

* * *

{"reactant": "CC/N=C1/CONCS1", "reactions_kcal_mol": [{"product": "C=NOCC(=S)NCC", "reaction_energy": -7.3, "barrier": 39.0, "error": 0.6}, {"product": "C=NOC/C(S)=N/CC", "reaction_energy": 5.1, "barrier": 43.4, "error": 0.6}, {"product": "CC/N=C(/C=O)SCN", "reaction_energy": -32.4, "barrier": 57.2, "error": 2.1}, {"product": "CCNC1=CONCS1", "reaction_energy": 6.6, "barrier": 65.4, "error": 0.6, "type": "[1,3] hydrogen shift"}, {"product": "CC/N=C1/COC(N)S1", "reaction_energy": -42.6, "barrier": 72.7, "error": 0.6}]}

* * *

{"reactant": "COC1=C(Cl)N[C@@H](C)[C@@H]1N", "reactions_kcal_mol": [{"product": "COC1=CC(C)N=C1Cl.N", "reaction_energy": -0.8, "barrier": 47.5, "error": 0.7, "type": "loss of ammonia"}, {"product": "CO[C@]12N[C@H]1[C@H](C)N[C@@H]2Cl", "reaction_energy": 5.0, "barrier": 77.5, "error": 0.7}, {"product": "CO[C@@]1(Cl)C=N[C@@H](C)[C@@H]1N", "reaction_energy": -10.2, "barrier": 78.8, "error": 2.1}, {"product": "C.COC1=C(Cl)N=CC1N", "reaction_energy": 18.2, "barrier": 87.5, "error": 2.1, "type": "loss of methane"}]}

* * *

{"reactant": "CC(Br)N(C)C(N)N", "reactions_kcal_mol": [{"product": "Br.C=CN(C)C(N)N", "reaction_energy": 23.8, "barrier": 21.9, "error": 0.6, "type": "loss of hydrogen bromide"}, {"product": "CC(Br)N(C)C=N.N", "reaction_energy": 6.0, "barrier": 50.4, "error": 0.6, "type": "loss of ammonia"}, {"product": "C/C=N/C(N)N.CBr", "reaction_energy": 16.6, "barrier": 71.7, "error": 0.6, "type": "loss of bromomethane"}, {"product": "C=C[NH+](C)C(N)N.[Br-]", "reaction_energy": 20.7, "barrier": 72.7, "error": 0.6, "type": "loss of bromide"}, {"product": "C[C-](Br)[NH+](C)C(N)N", "reaction_energy": 53.6, "barrier": 85.3, "error": 0.6, "type": "[1,2] hydrogen shift"}]}

* * *

{"reactant": "CCC(C)(OC)[SiH2]C", "reactions_kcal_mol": [{"product": "CC[C@@H](C)[Si@H](C)OC", "reaction_energy": -41.4, "barrier": 51.2, "error": 0.6}, {"product": "C/C=C(\\C)[SiH2]C.CO", "reaction_energy": 11.2, "barrier": 62.1, "error": 0.6, "type": "loss of methanol"}, {"product": "C=C(CC)[SiH2]C.CO", "reaction_energy": 12.8, "barrier": 62.4, "error": 0.6, "type": "loss of methanol"}, {"product": "CC/C(C)=[SiH]\\C.CO", "reaction_energy": 32.3, "barrier": 67.1, "error": 0.6, "type": "loss of methanol"}, {"product": "C.C/C=C(/OC)[SiH2]C", "reaction_energy": 14.0, "barrier": 83.9, "error": 2.1, "type": "loss of methane"}]}

* * *

{"reactant": "CCC1=C(O)CN1", "reactions_kcal_mol": [{"product": "C=C(O)C(=N)CC", "reaction_energy": -28.7, "barrier": 31.2, "error": 0.5, "type": "ring opening"}, {"product": "CC[C@@]12NC[C@@H]1O2", "reaction_energy": 7.2, "barrier": 59.2, "error": 0.5}, {"product": "C.C=C1NCC1=O", "reaction_energy": 1.6, "barrier": 75.2, "error": 0.5, "type": "loss of methane"}]}

* * *

{"reactant": "CO[C@@](C)(O)C1=CO[C@@H](C)C1", "reactions_kcal_mol": [{"product": "C/C(O)=C1/COC(C)C1.C=O", "reaction_energy": 18.9, "barrier": 48.9, "error": 0.5, "type": "loss of formaldehyde"}, {"product": "C/C(O)=C1\\COC(C)C1.C=O", "reaction_energy": 18.3, "barrier": 50.2, "error": 0.5, "type": "loss of formaldehyde"}, {"product": "CC/C=C(\\C=O)C(C)(O)OC", "reaction_energy": 3.0, "barrier": 69.2, "error": 0.5}, {"product": "CC1CC=CO1.COC(C)=O", "reaction_energy": -0.8, "barrier": 74.3, "error": 0.5}, {"product": "C.COC(=O)C1=COC(C)C1", "reaction_energy": -8.3, "barrier": 83.4, "error": 0.5, "type": "loss of methane"}]}

* * *

{"reactant": "C#CC(C)SCOC", "reactions_kcal_mol": [{"product": "C=C=CC.COC=S", "reaction_energy": 6.1, "barrier": 39.3, "error": 0.6}, {"product": "CC=C=CSCOC", "reaction_energy": -1.5, "barrier": 58.5, "error": 0.6, "type": "[1,3] shift of a group"}, {"product": "C[C@@H]1S[C@@H]2OCC[C@H]12", "reaction_energy": -41.5, "barrier": 71.0, "error": 2.1}]}

* * *

{"reactant": "CCN(O)C(C)CS", "reactions_kcal_mol": [{"product": "C/C=N\\C(C)CS.O", "reaction_energy": -23.9, "barrier": 59.3, "error": 0.6, "type": "loss of water"}, {"product": "C/C=N/C(C)CS.O", "reaction_energy": -28.4, "barrier": 60.2, "error": 0.6, "type": "loss of water"}, {"product": "CC/N=C(/C)CS.O", "reaction_energy": -24.7, "barrier": 65.4, "error": 0.6, "type": "loss of water"}, {"product": "C=S.CCN(O)CC", "reaction_energy": 27.5, "barrier": 82.9, "error": 0.6}]}

* * *

{"reactant": "BC(C)(CC)COCN", "reactions_kcal_mol": [{"product": "BCC(CC)COCN", "reaction_energy": -0.2, "barrier": 23.9, "error": 0.6}]}

* * *

{"reactant": "CC1(F)CSS1.FC1=CCN=N1", "reactions_kcal_mol": [{"product": "C[C@@]1(F)CS[C@@H]2CN(N=C2F)S1", "reaction_energy": -23.4, "barrier": 41.5, "error": 2.2}]}